Loss of hydrogen sulfide, calculated reaction energy and barrier (electronic energies, gas phase; products apart; closed-shell steps only)

(reaction energy, barrier; eV)
C=CC[C@H](NCC)[C@H](O)S → C=CC/C(=C\O)NCC.S: 0.76 ± 0.03, 2.89 ± 0.03
CCC[C@H](S)[C@](C)(O)CC → CCCC(C)C(=O)CC.S: 0.26 ± 0.03, 3.06 ± 0.03
NC#CS[C@H](O)[C@@H](O)S → NC#CSC(O)C=O.S: 0.49 ± 0.03, 2.29 ± 0.03
C=C(S)CCS → C=CC(=C)S.S: 0.82 ± 0.02, 3.15 ± 0.02
C=C=NC(C)(C)S → C=C=NC(=C)C.S: 0.86 ± 0.02, 2.61 ± 0.02
CC1=NSSC(S)C1 → CC1=NSSC=C1.S: 0.90 ± 0.02, 2.95 ± 0.02
C/C=C(\C=C/N)OC(N)(O)S → C/C=C(\C=C/N)OC(=N)O.S: 0.48 ± 0.03, 1.41 ± 0.03
CSN(C)C(O)=C=NS → CSN(C)C(=O)C#N.S: -1.76 ± 0.03, 0.60 ± 0.03
CC1=CCCCC1(F)S → CC1=CCCC=C1F.S: 0.90 ± 0.03, 2.64 ± 0.09
CC1=CCCCC1(F)S → CC1=C(F)CCC=C1.S: 0.86 ± 0.03, 2.23 ± 0.03
C=C(CNO)[C@H](C)[C@](C)(O)S → C=C(CNO)C(C)C(C)=O.S: 0.25 ± 0.03, 1.96 ± 0.03
CC/N=C/C(S)(S)C=N → CC/N=C/C(=S)C=N.S: 0.61 ± 0.03, 2.00 ± 0.03